Lowest calculated barriers found (gas phase, electronic energies; relative to separate molecules; machine-learned potential, ±3 kJ/mol)

{"reactant": "C1=NC12CS2.NC=C(N)N", "reactions_kj_mol": [{"product": "N=C(N)[C@H](N)[C@@H]1N=C1CS", "barrier": 14, "reaction_energy": -193}]}